Computed activation energies (gas phase, electronic energies; relative to separate molecules; from a machine-learned potential)

C/N=C(\N)C(C=O)C(=S)PO

| product | barrier (kcal/mol) | kind |
|---|---|---|
| CNC(=[NH2+])C(C=O)/C([S-])=P/O | 17.9 ± 0.8 | [1,5] hydrogen shift |
| C/N=C(\N)[C@H]1C(=S)PO[C@@H]1O | 44.0 ± 0.8 |  |
| C/N=C(\N)[C@H]1C(=S)PO[C@H]1O | 45.8 ± 0.8 |  |
| CN1C(=N)[C@H](C(=S)PO)[C@@H]1O | 61.0 ± 0.8 |  |

C=CC(=C)SN.O[C@H]1[C@H](S)[C@@H]1Cl

| product | barrier (kcal/mol) | kind |
|---|---|---|
| C/C(=C\C[C@]1(S)[C@H](O)[C@H]1Cl)SN | 45.2 ± 2.2 | addition |
| C/C(=C\C[C@@]1(Cl)[C@@H](O)[C@@H]1S)SN | 49.4 ± 2.2 | addition |